Computed reactions and barriers (electronic energies, gas phase; products apart; closed-shell steps only; machine-learned potential)

CC1CC=C([OH:1])/C(=[CH:2]/Br)S1>>CC1CC=C([O-:1])C([CH2:2]Br)=[S+]1
broken O1-H3; formed C2-H3
Ea = 49.7 ± 0.7 kcal/mol; energy change +28.4 ± 2.1 kcal/mol

CC1C[CH:1]=C([OH:2])/C(=C/Br)S1>>CC1C[CH2:1]C(=[O:2])/C(=C/Br)S1
broken O2-H3; formed C1-H3
Ea = 59.1 ± 0.8 kcal/mol; energy change -7.0 ± 0.7 kcal/mol

CC1S/C(=[CH:2]\Br)C(O)=C[CH2:1]1>>CC1SC([CH2:2]Br)=C(O)C=[CH:1]1
broken C1-H3; formed C2-H3
Ea = 66.6 ± 0.7 kcal/mol; energy change -2.1 ± 0.7 kcal/mol

C[CH:1]1[CH2:2]C=C(O)/C(=[CH:3]/Br)[S:4]1>>C/[CH:1]=[CH:2]/C=C(/O)C([CH2:3]Br)=[S:4]
broken C1-S4, C2-H5; formed C3-H5
Ea = 70.0 ± 0.7 kcal/mol; energy change +12.5 ± 0.7 kcal/mol

O[C:4]1=C[CH2:3][CH:2]([CH3:1])S/C1=C\Br>>O[CH:4](C=[CH2:3])/C(=C/Br)S[CH:2]=[CH2:1]
broken C1-H5, C2-C3; formed C4-H5
Ea = 76.4 ± 0.7 kcal/mol; energy change +34.1 ± 0.7 kcal/mol

---

CC[C:1]1([NH2:2])CPC[O:3]1>>CC[C:1](CPC[OH:3])=[NH:2]
broken C1-O3, N2-H4; formed O3-H4
Ea = 50.7 ± 0.6 kcal/mol; energy change +7.9 ± 0.6 kcal/mol

CC[C:1]1(N)[CH2:2]PC[O:3]1>>CC/[C:1](N)=[CH:2]/PC[OH:3]
broken C1-O3, C2-H4; formed O3-H4
Ea = 56.1 ± 0.6 kcal/mol; energy change +9.9 ± 0.6 kcal/mol

CCC1(N)C[PH:1][CH2:2][O:3]1>>CCC(N)(C[P:1]=[CH2:2])[OH:3]
broken P1-H4, C2-O3; formed O3-H4
Ea = 58.4 ± 0.6 kcal/mol; energy change +9.5 ± 0.6 kcal/mol

CC[C:1]1([NH2:2])OCP[CH2:3]1>>CC[C:1]1=[CH:3]PCO1.[NH3:2]
broken C1-N2, C3-H4; formed N2-H4
Ea = 62.7 ± 0.6 kcal/mol; energy change +14.4 ± 0.6 kcal/mol

CC[C:1]1([NH2:2])OCP[CH2:3]1>>CC[C:1](OCP[CH3:3])=[NH:2]
broken C1-C3, N2-H4; formed C3-H4
Ea = 70.0 ± 0.6 kcal/mol; energy change +4.5 ± 0.6 kcal/mol

C[CH2:1][C:2]1([NH2:3])CPCO1>>C1O[C:2](=[NH:3])CP1.C[CH3:1]
broken C1-C2, N3-H4; formed C1-H4
Ea = 103.2 ± 0.6 kcal/mol; energy change +11.7 ± 0.6 kcal/mol

---

CO[CH:1]([OH:2])[O:3]N(C)C>>CN(C)[OH:3].CO[CH:1]=[O:2]
broken C1-O3, O2-H4; formed O3-H4
Ea = 46.6 ± 0.6 kcal/mol; energy change +3.0 ± 0.6 kcal/mol

COC(O)[O:1][N:2](C)[CH3:3]>>COC(O)[OH:1].C[N:2]=[CH2:3]
broken O1-N2, C3-H4; formed O1-H4
Ea = 59.3 ± 0.6 kcal/mol; energy change -16.0 ± 0.6 kcal/mol

COC(O)[O:1][N:2](C)[CH3:3]>>COC(O)[O:1][CH2:3][NH:2]C
broken O1-N2, C3-H4; formed O1-C3, N2-H4
Ea = 84.6 ± 0.6 kcal/mol; energy change -30.4 ± 0.6 kcal/mol

CO[CH:1](ON(C)C)[OH:2]>>CO[C:1](ON(C)C)=[O:2].[H:3][H:4]
broken C1-H3, O2-H4; formed H3-H4
Ea = 89.1 ± 0.6 kcal/mol; energy change +9.7 ± 0.6 kcal/mol